Ring closure (ring of 4), calculated (electronic energies, gas phase; closed-shell steps only; from a machine-learned potential, ±0.6 kcal/mol)

(barrier, reaction energy; kcal/mol)
C=C(/C(O)=C/CC)C(C)F | CC[C@@H]1CC([C@@H](C)F)=C1O | 42.1 | 3.9
C=C(COC)N=C=CC | C/C=C1/CC(COC)=N1 | 36.8 | -4.5
C=C(F)/N=C(\Cl)CC | CCC1(Cl)CC(F)=N1 | 43.3 | 1.3
C=C(/C=C/CS)ON | NOC1=CC(CS)C1 | 45.9 | 8.7
C=C(O)/C(=C/CC)OC | CCC1CC(O)=C1OC | 41.6 | 7.3
C=C=C(C)/N=C(/CO)SN | C=C1C(C)=NC1(CO)SN | 35.9 | -7.0